Computed reactions and their energies (electronic energies, gas phase; products apart; ±0.6 kcal/mol)

reaction, reaction energy (kcal/mol)
C=C=C=CC/C(O)=N/C -> C=C=CC=C.CN=C=O | -6
C=C=C=CC/C(O)=N/C -> CC#C/C=C/C(O)=N/C | -15
C=C=C=CC/C(O)=N/C -> C=CC1=CC/C(=N/C)O1 | -35